Calculated reactions, lowest barriers found (gas phase, no zero-point energy; reactants and products apart; closed-shell steps only; from a machine-learned potential)

reactant: C=C=CO.C=CO
product: C=CC=O.CC=O
barrier: 22.4 ± 0.3 kcal/mol
reaction energy: -34.0 ± 0.3 kcal/mol

reactant: C=C=CO.C=CO
product: C=C(C=O)C(C)O
barrier: 25.5 ± 0.3 kcal/mol
reaction energy: -51.2 ± 0.3 kcal/mol

reactant: C=C=CO.C=CO
product: O=CCC/C=C\O
barrier: 25.8 ± 0.3 kcal/mol
reaction energy: -47.1 ± 0.3 kcal/mol

reactant: C=C=CO.C=CO
product: C=CC(O)CC=O
barrier: 27.4 ± 0.3 kcal/mol
reaction energy: -46.4 ± 0.3 kcal/mol

reactant: C=C=CCC=C.c1ccncc1
product: C=CC/C=C1\C[C@@H]2C=C[C@H]1N=C2
barrier: 29.6 ± 0.9 kcal/mol
reaction energy: -17.7 ± 0.9 kcal/mol

reactant: C=C=CCC=C.c1ccncc1
product: C=CC[C@@H]1C(=C)[C@@H]2C=C[C@H]1C=N2
barrier: 30.8 ± 0.9 kcal/mol
reaction energy: -17.8 ± 0.9 kcal/mol

reactant: C=C=CCC=C.c1ccncc1
product: C=C=C/C=C/CC1C=CN=CC1
barrier: 49.3 ± 0.8 kcal/mol
reaction energy: 4.3 ± 0.8 kcal/mol

reactant: OCC(O)CCCl
product: Cl.OC1CCOC1
barrier: 57.8 ± 0.5 kcal/mol
reaction energy: 12.3 ± 0.5 kcal/mol

reactant: OCC(O)CCCl
product: C=CC(O)CO.Cl
barrier: 58.0 ± 0.5 kcal/mol
reaction energy: 19.9 ± 0.5 kcal/mol

reactant: OCC(O)CCCl
product: O.OC/C=C/CCl
barrier: 68.9 ± 0.5 kcal/mol
reaction energy: 16.5 ± 0.5 kcal/mol

reactant: OCC(O)CCCl
product: O.OC/C=C\CCl
barrier: 73.2 ± 0.5 kcal/mol
reaction energy: 18.3 ± 0.5 kcal/mol

reactant: OCC(O)CCCl
product: C[C@@H](Cl)[C@@H](O)CO
barrier: 74.2 ± 0.5 kcal/mol
reaction energy: -1.5 ± 0.5 kcal/mol

reactant: OCC(O)CCCl
product: O.O/C=C\CCCl
barrier: 76.5 ± 0.5 kcal/mol
reaction energy: 11.2 ± 0.5 kcal/mol

reactant: OCC(O)CCCl
product: C=C(O)CCCl.O
barrier: 78.9 ± 0.5 kcal/mol
reaction energy: 8.7 ± 0.5 kcal/mol

reactant: OCC(O)CCCl
product: O.O/C=C/CCCl
barrier: 79.8 ± 0.5 kcal/mol
reaction energy: 12.2 ± 0.5 kcal/mol

reactant: OCC(O)CCCl
product: CO.O=CCCCl
barrier: 87.3 ± 0.5 kcal/mol
reaction energy: 19.2 ± 0.5 kcal/mol

reactant: OCC(O)CCCl
product: CCCl.O=CCO
barrier: 93.5 ± 0.5 kcal/mol
reaction energy: 14.9 ± 0.5 kcal/mol

reactant: OCC(O)CCCl
product: C=O.OCCCCl
barrier: 98.8 ± 0.5 kcal/mol
reaction energy: 23.0 ± 0.5 kcal/mol

reactant: OCC(O)CCCl
product: OCC(CO)CCl
barrier: 103.0 ± 0.5 kcal/mol
reaction energy: 3.9 ± 0.5 kcal/mol